Isomers, calculated energies in kcal/mol (gas phase, no zero-point energy; best shapes found; ±0.7 kcal/mol)

C=C(C)C(C)(C[SiH3])NC=O  0
C=C(C)C(N)(C[SiH3])CC=O  14
C=C(C)[C@]1(C[SiH3])C[C@H](O)N1  22
CC1(C)O[C@H]2C[C@]1(C[SiH3])N2  26

C[C@H](C=O)[C@@](C)(N)CCl  0
C=C(CO)C(C)(N)CCl  12
C[C@](N)(CCl)[C@@]1(C)CO1  18
C[C@]([NH3+])([CH-]Cl)[C@@]1(C)CO1  80